Loss of hydrogen sulfide, calculated barrier and reaction energy (electronic energies, gas phase; products apart; closed-shell steps only; machine-learned potential, ±0.6 kcal/mol)

(barrier, reaction energy; kcal/mol)
C/C(N)=C(/CS)N(O)[SiH3] → C=C(C(C)=N)N(O)[SiH3].S: 36, 15
CN1[C@H](S)C[C@@H]1OC#N → CN1C=CC1OC#N.S: 62, 34
CC(C)C(C)(S)Cl → CC(C)=C(C)Cl.S: 66, 17
C#C[C@](CC)(CO)[C@@H](C)S → C#CC(C=C)(CC)CO.S: 73, 22
F[C@]1(S)COC[C@@H]1Cl → FC1=C(Cl)COC1.S: 77, 25
C=CC/C(F)=C(\S)CC → C=CCC(F)=C=CC.S: 90, 36